Isomers by computed energy, kJ/mol (electronic energies, gas phase; best shapes found; from a machine-learned potential)

| isomer | energy |
|---|---|
| CC(C)(C)CC#C[Si](C)(C)C | 0 |
| CC1(C)CC(=C[Si](C)(C)C)C1 | 14 ± 3 |
| CC(C)(C)C/C=C1/C[Si]1(C)C | 105 ± 3 |
| CC(=C=[Si](C)C)CC(C)(C)C | 151 ± 3 |

---

| isomer | energy |
|---|---|
| C=C(C=O)CN(C)C | 0 |
| C=C1COC1N(C)C | 79 ± 2 |
| C=C(C=[N+](C)C)C[O-] | 222 ± 2 |

---

| isomer | energy |
|---|---|
| FC(F)C#CCC(F)F | 0 |
| FC=C=C(F)CC(F)F | 32 ± 3 |
| FCC(F)C#CC(F)F | 52 ± 3 |
| F/C(=C1/CC1F)C(F)F | 65 ± 3 |
| FC1=C(CC(F)F)C1F | 87 ± 3 |

---

| isomer | energy |
|---|---|
| COC1=CCCC1=S | 0 |
| C=C(C)C(=C=S)OC | 123 ± 2 |
| C/C=C/C(=C=S)OC | 126 ± 2 |
| COC(=C=S)C1CC1 | 169 ± 2 |

---

| isomer | energy |
|---|---|
| CCC1=C(S)[SiH](C)S1 | 0 |
| CCC(=S)[C@H]1S[Si@H]1C | 29 ± 2 |
| CC/C(S)=C1\S[SiH]1C | 55 ± 2 |
| CCC(=S)C(=S)[SiH2]C | 115 ± 2 |
| CCC1=C([S-])[SiH](C)[SH+]1 | 158 ± 2 |

---

| isomer | energy |
|---|---|
| CC(C)C(=N)C(=O)[NH2+][O-] | 0 |
| CC(C)/C(C=O)=N\ON | 52 ± 3 |
| CC(C)C(=C=O)NON | 125 ± 3 |

---

| isomer | energy |
|---|---|
| FC(F)C1=CC=C2C=CN=CC21 | 0 |
| FC(F)C#CCc1ccncc1 | 33 ± 4 |
| FC(F)C1=CC1c1ccncc1 | 97 ± 4 |

---

| isomer | energy |
|---|---|
| C#C/C=C\NC(C)=O | 0 |
| CC12CC(=CC=N1)O2 | 236 ± 2 |
| CC12C=C(C=CN1)O2 | 268 ± 2 |

---

| isomer | energy |
|---|---|
| CC#CC(F)F | 0 |
| CC(F)=C=CF | 34 ± 2 |
| CC1=C(F)C1F | 88 ± 2 |

---

| isomer | energy |
|---|---|
| C=C1COC2(CC2)O1 | 0 |
| C=C(CO)OC1=CC1 | 169 ± 1 |
| CC1(OC2=CC2)CO1 | 190 ± 1 |
| OCC1=[O+][C-]2CC2C1 | 249 ± 2 |